Loss of ethane: 6 computed examples (gas phase, electronic energies; products apart; closed-shell steps only; ±0.5 kcal/mol)

(barrier, reaction energy; kcal/mol)
CC/C(O)=C/C(C)(C)CC | CC.CCC(C)(C)C=C=O | 89 | 15
CC/C(O)=C/C(C)(C)CC | CC.CCC(=O)C=C(C)C | 60 | 7
CCP(NC)NS | CC.CN/P=N\S | 74 | 14
CCC(/C=C(/C)O)CC | CC.CC/C=C/C(C)=O | 63 | 11
CCC(=N)C(C)C | CC.CC(C)C#N | 99 | 4
CCP(NC)NS | C/N=P/NS.CC | 81 | 21